Lowest calculated barriers found (gas phase, no zero-point energy; relative to separate molecules; products apart, ions in contact; closed-shell steps only)

reaction, barrier, reaction energy (kcal/mol)
CC1=C=NN=CN1 >> C#N.CC(=N)C#N  9.2 ± 0.6  -47.7 ± 0.5
CC1=C=NN=CN1 >> CC#C/N=N\C=N  40.3 ± 0.5  9.2 ± 0.5
CC1=C=NN=CN1 >> Cc1cnncn1  74.5 ± 0.5  -56.5 ± 0.5
C[C@@H]1C=C=CN(C)[C@H]1N >> CNC=C=CC(C)C=N  43.1 ± 0.6  -9.2 ± 0.6
C[C@@H]1C=C=CN(C)[C@H]1N >> C[N-]C=C=CC(C)C=[NH2+]  51.4 ± 0.7  37.0 ± 0.7
C[C@@H]1C=C=CN(C)[C@H]1N >> C/N=C/C=C\C(C)C=N  62.9 ± 0.7  -27.2 ± 0.6
C[C@@H]1C=C=CN(C)[C@H]1N >> CN1C=C2C[C@]2(C)[C@@H]1N  63.5 ± 0.7  5.8 ± 0.7
CC1(O)CC=NC1=O >> C[C@@]12CC=N[C@]1(O)O2  51.0 ± 0.6  21.9 ± 0.6
CC1(O)CC=NC1=O >> CC(=O)CC=N.[C-]#[O+]  71.5 ± 0.6  13.2 ± 0.6
CC1(O)CC=NC1=O >> C/C(O)=C\CN=C=O  71.7 ± 0.6  5.0 ± 0.6
CC1(O)CC=NC1=O >> C=C1CC=NC1=O.O  72.7 ± 0.6  14.6 ± 0.6
CC1(O)CC=NC1=O >> C[C@@]12C[C@@H](NC1=O)O2  78.5 ± 0.6  19.3 ± 0.6
CC1(O)CC=NC1=O >> C/C=N\C(=O)C(C)=O  92.4 ± 0.6  8.3 ± 0.6
Cc1ccc([CH+][C@@H]2C[C@H]2C)cc1 >> C=C.C=C[CH+]c1ccc(C)cc1  47.6 ± 0.5  24.6 ± 0.5
C/C=C(/C)C(F)(Cl)NOC >> C/C=C(C)\C(F)=N\OC.Cl  27.4 ± 0.7  2.4 ± 0.7
C/C=C(/C)C(F)(Cl)NOC >> C/C=C(C)\C(Cl)=N\OC.F  43.5 ± 0.7  -0.6 ± 0.7
C/C=C(/C)C(F)(Cl)NOC >> C/C=C(/C)C(F)(NCl)OC  45.7 ± 0.7  -14.3 ± 0.7
C/C=C(/C)C(F)(Cl)NOC >> C/C=C(C)\C(Cl)=N/OC.F  48.3 ± 0.7  1.5 ± 0.7
C/C=C(/C)C(F)(Cl)NOC >> CO[C@@H](C)[C@]1(C)N[C@]1(F)Cl  61.2 ± 2.1  -20.7 ± 0.7
CN1CC=C1N >> C=C/C(N)=N/C  27.8 ± 0.4  -22.6 ± 0.4
CN1CC=C1N >> C=C/C(N)=N\C  38.2 ± 0.5  -20.7 ± 0.4
CN1CC=C1N >> C[NH+]1CC=C1[NH-]  62.0 ± 0.4  24.8 ± 0.4
CN1CC=C1N >> CN1CCC1=N  69.0 ± 0.4  -16.8 ± 0.4
C/N=C/C(=S)CBr >> CN1C=C(CBr)S1  41.0 ± 2.1  18.6 ± 0.5
C/N=C/C(=S)CBr >> CNC1S/C1=C/Br  41.8 ± 0.5  12.1 ± 0.5
C/N=C/C(=S)CBr >> C/N=C/C(S)=C\Br  61.1 ± 0.5  3.4 ± 0.5
C/N=C/C(=S)CBr >> C=N/C=C(/S)CBr  64.5 ± 0.5  2.0 ± 0.5
C/N=C/C(=S)CBr >> CN=C=C(S)CBr  64.7 ± 2.1  10.3 ± 0.5
C/N=C(O)/C=C\N >> CN/C(O)=C\C=N  11.2 ± 0.5  3.7 ± 0.5
CC(=O)c1nnc[nH]1.O=CC1=[PH]2N=C12 >> C=C(OC12N=[PH]1C2C=O)c1nnc[nH]1  15.4 ± 1.0  -44.8 ± 1.0
C=C/N=C(\C=C)C(C)=O >> CC(=O)C1=CCCC=N1  26.1 ± 0.7  -22.7 ± 0.6
C=CN(CC)/C(Cl)=N/C >> C=C.C=C/N=C(\Cl)NC  58.2 ± 0.6  19.8 ± 0.6
C=CN(CC)/C(Cl)=N/C >> C/C=N/C(Cl)=N/C.C=C  59.2 ± 0.6  23.5 ± 0.6
C=CN(CC)/C(Cl)=N/C >> C=C.C=C/N=C(/Cl)NC  61.2 ± 0.6  28.6 ± 0.6
C=CN(CC)/C(Cl)=N/C >> C/C=N\C(Cl)=N\C.C=C  63.5 ± 0.6  23.8 ± 0.6
C=CN(CC)/C(Cl)=N/C >> C=CCl.CCN=C=NC  70.2 ± 0.6  25.1 ± 0.6
C=CN(CC)/C(Cl)=N/C >> C#C.CC/N=C(/Cl)NC  78.8 ± 0.6  43.8 ± 0.6
C=CN(CC)/C(Cl)=N/C >> CCC1(Cl)N=CCN1C  80.8 ± 2.1  -13.2 ± 0.6
C=C(CC)C1CC=C1CC >> C=C/C(=C\C(=C)CC)CC  39.9 ± 0.4  -8.7 ± 0.4
C=C(CC)C1CC=C1CC >> CC[C@@]12C[C@H]3C[C@@H]1[C@]32CC  64.5 ± 0.5  11.8 ± 0.4
C=C(CC)C1CC=C1CC >> CCC1=C[C@@H]2C[C@H]1[C@H]2CC  115.9 ± 0.4  1.4 ± 0.4